Isomers by computed energy, kcal/mol (electronic energies, gas phase; best shapes found; ±2 kcal/mol)

isomer,energy
CCNC(=O)C(=O)N=O,0
CCOC(=N)C(=O)N=O,16
CCOC(=N)[N+]([O-])=C=O,28